Partners for CC(N)=O: lowest computed barriers found (gas phase, electronic energies; reactants and products apart; machine-learned potential, ±0.5 kcal/mol)

| partner | products | barrier (kcal/mol) | reaction energy (kcal/mol) |
|---|---|---|---|
| performic acid | CC(=N)OC(O)OO | 19.4 | 9.7 |
| formaldehyde oxide | CC1(N)OCOO1 | -3.9 | -41.4 |
| acetic acid | CC(=O)OC(C)(N)O | 9.9 | 2.3 |
| phosphaethene | C=C(N)OPC | 27.4 | -9.8 |
| 1-methoxybutadiene | CO/C=C/C(C)OC(C)=N | 43.1 | -1.5 |
| hydrogen peroxide | CC(=O)OO.N | 34.7 | -4.6 |